Loss of hydrogen bromide: 12 computed examples (gas phase, no zero-point energy; products apart; closed-shell steps only; ±3 kJ/mol)

barrier, reaction energy in kJ/mol
CN1[C@@H]2O[C@@H]2C[C@@]1(Cl)Br → Br.CN1C(Cl)=C[C@H]2O[C@H]21: 85, 71
CCC(C)(Br)C(N)(N)C[SiH3] → Br.C=C(CC)C(N)(N)C[SiH3]: 175, 97
C=C[C@@](C)(Br)C[C@@H](C)P → Br.C=C/C(C)=C/C(C)P: 185, 58
C=C[C@@](C)(Br)C[C@@H](C)P → Br.C=CC(=C)CC(C)P: 186, 68
C[C@@]1(F)C[C@@](F)(Br)O1 → Br.C=C(F)CC(=O)F: 187, 10
C/C(N)=C(\S)Br → Br.CC(N)=C=S: 194, 117
NC1=NC(P(F)Br)=C(O)C1 → Br.NC1=N/C(=P\F)C(O)=C1: 208, 134
FCC#CC1(Br)CCC1 → Br.FCC#CC1=CCC1: 214, 83
FCC#CC1(Br)CCC1 → Br.FC=C=C=C1CCC1: 215, 119
C[C@@H]1C[C@](C)(Br)C1=O → Br.C=C1CC(C)C1=O: 231, 93
C[C@@H]1C[C@](C)(Br)C1=O → Br.CC1=CC(C)C1=O: 239, 83
C/C(N)=C(\S)Br → Br.CC(S)=C=N: 335, 120